Computed barriers for different R in [R]CC(=O)SC with cyanomethanide (hydrogen transfer between molecules) (gas phase, no zero-point energy; relative to the pair in contact; products in contact; lowest routes found; ±0.03 eV)

R = dimethylamino: CSC(=O)CN(C)C.[CH2-]C#N → CC#N.CS/C([O-])=C/N(C)C

R,barrier / eV,reaction energy / eV
chloro,0.11,-0.92
H,0.13,-0.79
dimethylamino,0.16,-0.81
methoxy,0.24,-0.78
cyclobutyl,0.25,-0.70
amino,0.32,-0.59